Hydrogen shift, calculated (gas phase, no zero-point energy; closed-shell steps only; from a machine-learned potential)

(reaction energy, barrier; kcal/mol)
BrC1=NCCC=CO1 → Br[C-]1N=CCCC=[O+]1: 44.0 ± 2.1, 90.0 ± 2.1
O=C1C(=S)OCC=C1O → O=C1C(=[OH+])C=COC1[S-]: 38.1 ± 2.1, 70.7 ± 0.8
C#CC1N=C(C)C(=S)N1 → C#CC1N=C([S-])C(C)=[NH+]1: 26.1 ± 0.6, 104.8 ± 0.7
Cc1ncccc1O → CC1=NC=CCC1=O: 20.3 ± 0.6, 76.6 ± 0.6
O=C(F)C1=CNC[C@@H](Br)[C@@H]1S → O=C(F)C1=C[NH2+]C[C-](Br)C1S: 81.6 ± 0.8, 84.5 ± 0.8
CC[C@@H]1C[C@H](C)C(=S)C(=O)O1 → CCC1=[O+]C(=O)[C@@H]([S-])[C@@H](C)C1: 51.3 ± 2.2, 51.8 ± 2.2
CC1=NCN(C)OC1C=O → CC1=NC[NH+](C)O/C1=C\[O-]: 29.4 ± 0.7, 50.9 ± 0.7
C1NC2=C1CON2 → C1[NH2+]C2=C1CO[N-]2: 32.4 ± 0.5, 65.8 ± 0.5
CC1=CCSC(F)=C1 → CC1=C[CH-][S+]=C(F)C1: 32.1 ± 0.6, 55.2 ± 0.6
C=C(O)C1=NCNC1=C → C=C(O)C1=[NH+]C[N-]C1=C: 38.8 ± 2.1, 94.2 ± 2.1
C/C=N\C1POCN1C → C/C=N\C1[P-]OC[NH+]1C: 36.2 ± 0.6, 48.9 ± 0.7